Calculated relative energies of isomers, kcal/mol (gas phase, electronic energies; best shapes found)

| isomer | energy |
|---|---|
| N[C@]1(Cl)C(=C=S)SC[C@H]1Br | 0.0 |
| NC1=C([C]SCl)SCC1Br | 2.1 ± 0.7 |
| C=CC(N)(Cl)C(=S)C(=S)Br | 21.4 ± 0.7 |

| isomer | energy |
|---|---|
| C=C(CC)/C(C)=C/F | 0.0 |
| CCC1(/C=C/F)CC1 | 11.0 ± 0.6 |
| CCC(=C=CF)CC | 17.0 ± 0.6 |

| isomer | energy |
|---|---|
| N=C1CC(F)C=N1 | 0.0 |
| NC1=NC=C(F)C1 | 0.7 ± 0.5 |
| N#CCC(F)C=N | 3.2 ± 0.5 |
| NC1=CC(F)C=N1 | 6.3 ± 0.5 |
| CC(F)/C=N\C#N | 9.5 ± 0.5 |
| [C-]#[N+]C(=N)CCF | 21.7 ± 0.5 |
| N=C1C[C@H]2[C@@H](F)N12 | 37.9 ± 0.5 |
| F/C=C/N=C1\CN1 | 48.9 ± 0.5 |

| isomer | energy |
|---|---|
| C/C(COC=O)=N/S | 0.0 |
| CC1=NSOCOC1 | 16.1 ± 2.1 |
| CC1(N=S)COCO1 | 30.0 ± 2.1 |
| SN1CC12COCO2 | 37.5 ± 2.1 |

| isomer | energy |
|---|---|
| C[C@]1(Cl)N=C(N)C[C@@H]1O | 0.0 |
| C[C@]1(Cl)NC(=N)C[C@@H]1O | 0.5 ± 0.6 |
| C[C@H](O)[C@@](C)(Cl)N=C=N | 19.0 ± 0.6 |
| C[C@]1(Cl)NC(=[NH2+])C[C@@H]1[O-] | 38.4 ± 0.6 |

| isomer | energy |
|---|---|
| COCC(S)C(C)=O | 0.0 |
| COCC(=O)C(C)S | 0.4 ± 0.6 |
| COCC(O)C(C)=S | 7.7 ± 0.6 |
| CO/C=C/C(C)(O)S | 7.9 ± 0.6 |
| C=C(S)C(O)COC | 13.6 ± 0.6 |
| COC[C@H]1O[C@@]1(C)S | 23.5 ± 0.6 |

| isomer | energy |
|---|---|
| C=CNC(=O)C(N)([SiH3])[SiH3] | 0.0 |
| C/C=N\C(O)=C(\[SiH3])N[SiH3] | 8.4 ± 0.6 |
| C=C/N=C(/O)C(N)([SiH3])[SiH3] | 19.8 ± 0.6 |

| isomer | energy |
|---|---|
| C/C(Cl)=C(\C)CC=N | 0.0 |
| CC(C)=C(Cl)CC=N | 0.7 ± 0.6 |
| CC(C)C1(Cl)CC=N1 | 8.4 ± 0.6 |
| C=C(C)[C@]1(Cl)C[C@@H]1N | 14.6 ± 0.6 |

| isomer | energy |
|---|---|
| CN/C=C(N)/C(N)=C/S | 0.0 |
| C/N=C\C(N)=C(/N)CS | 6.5 ± 0.7 |
| CN/C=C(\N)C(=[NH2+])C[S-] | 10.5 ± 0.6 |
| CNCC(=[NH2+])/C([NH-])=C/S | 27.1 ± 0.6 |

| isomer | energy |
|---|---|
| CC/C(N)=C(/C)F | 0.0 |
| CC[C@H]1N[C@]1(C)F | 9.0 ± 0.5 |
| C/C=C(/[NH3+])[C-](C)F | 64.7 ± 0.5 |